Easiest reactions found, calculated (gas phase, no zero-point energy; reactants and products apart; closed-shell steps only)

C[C@H]1C[C@H](CCl)CN1C
- C=C1CC(C)N(C)C1.Cl: barrier 254 ± 3 kJ/mol, energy change 76 ± 3 kJ/mol  (loss of hydrogen chloride)
- C=CCC(CCl)CNC: barrier 293 ± 3 kJ/mol, energy change 73 ± 3 kJ/mol

NC1(N)C(O)=NC1[SiH3]
- NC(N)=C(O)/N=C\[SiH3]: barrier 131 ± 2 kJ/mol, energy change -19 ± 2 kJ/mol  (ring opening)
- N[C@]1([NH3+])C([O-])=N[C@H]1[SiH3]: barrier 131 ± 2 kJ/mol, energy change 104 ± 2 kJ/mol  ([1,4] hydrogen shift)
- NC(N)=C(O)/N=C/[SiH3]: barrier 141 ± 2 kJ/mol, energy change -22 ± 2 kJ/mol  (ring opening)
- N=C(N)C([SiH3])/N=C/O: barrier 163 ± 2 kJ/mol, energy change -76 ± 2 kJ/mol
- NC1(N)C(=O)NC1[SiH3]: barrier 211 ± 2 kJ/mol, energy change -61 ± 2 kJ/mol  ([1,3] hydrogen shift)
- N.N=C1C(O)=NC1[SiH3]: barrier 241 ± 2 kJ/mol, energy change 62 ± 2 kJ/mol  (loss of ammonia)
- N#CO.NC(N)=C[SiH3]: barrier 264 ± 9 kJ/mol, energy change 20 ± 2 kJ/mol  (retro-[2+2] cycloaddition)
- NC(N)C([SiH3])N=C=O: barrier 299 ± 2 kJ/mol, energy change -95 ± 2 kJ/mol

C=C1COCN1.NC1=C=CN=C1
- NC1(CC2=NCOC2)C=CN=C1: barrier -33 ± 4 kJ/mol, energy change -369 ± 4 kJ/mol  (addition)

C/C=C(\[SiH3])C/C(=C\N)CC
- CCC1=CN[C@H](C)[C@@H]([SiH3])C1: barrier 228 ± 3 kJ/mol, energy change -63 ± 3 kJ/mol

CCOC(=O)/C=N/C
- C/N=C/C(=O)O.C=C: barrier 224 ± 2 kJ/mol, energy change 65 ± 2 kJ/mol  (loss of ethylene)
- CCOC(O)=C=NC: barrier 304 ± 2 kJ/mol, energy change 185 ± 2 kJ/mol  ([1,3] hydrogen shift)
- C/N=C/C=O.CC=O: barrier 320 ± 2 kJ/mol, energy change 110 ± 2 kJ/mol  (loss of acetaldehyde)
- C=N/C=C(\O)OCC: barrier 360 ± 2 kJ/mol, energy change 74 ± 2 kJ/mol  ([1,5] hydrogen shift)

C=C(C)C(=C)F.OC(P)CF
- C=C(F)C(C)(C)PC(O)CF: barrier 159 ± 9 kJ/mol, energy change -98 ± 3 kJ/mol  (addition)

C/N=C1\CC1N.NC1=NCS1
- C/N=C1\CC1N.N=C1NCS1: barrier 100 ± 3 kJ/mol, energy change 2 ± 3 kJ/mol  (hydrogen shift, carried by another molecule)
- CN[C@]1([C@@]2(N)N=CS2)C[C@H]1N: barrier 164 ± 3 kJ/mol, energy change -111 ± 3 kJ/mol  (addition)

C=N/N=C(\C=O)NP
- PNC1=COCN=N1: barrier 141 ± 2 kJ/mol, energy change 67 ± 2 kJ/mol  (ring closure (ring of 6))
- C/N=N\C(=C=O)NP: barrier 207 ± 2 kJ/mol, energy change 128 ± 2 kJ/mol  ([1,5] hydrogen shift)
- C#[N+]N/C(=C/[O-])NP: barrier 266 ± 3 kJ/mol, energy change 235 ± 3 kJ/mol  ([1,3] hydrogen shift)